Easiest reactions found, calculated (gas phase, no zero-point energy; reactants and products apart; from a machine-learned potential)

product, barrier, reaction energy (eV)

C1=CCSC=C1.N#CC(=O)CP
O=C(CP)C1=N[C@@H]2C=C[C@H]1SC2	1.15 ± 0.04	-1.05 ± 0.04
O=C(CP)C1=N[C@@H]2C=C[C@H]1CS2	1.23 ± 0.04	-1.09 ± 0.04
N=C(C(=O)CP)C1C=CSC=C1	1.53 ± 0.04	-0.61 ± 0.04
N#C/C(=C/P)OC1C=CSCC1	1.55 ± 0.04	-0.38 ± 0.04
N#CC(=O)CPC1C=CCSC1	1.59 ± 0.04	-0.85 ± 0.04
PCC1=C=N[C@@H]2CSC=C[C@@H]2O1	2.32 ± 0.04	1.53 ± 0.04

C=C(F)N/C(=N/C)C(O)=S
C=C(F)N/C(=N/C)C(=O)S	1.45 ± 0.03	-0.05 ± 0.03
CN1CC(F)=[NH+]/C1=C(/O)[S-]	1.84 ± 0.03	0.79 ± 0.09
C=C(F)/N=C(/NC)C(O)=S	1.86 ± 0.03	-0.19 ± 0.03
C=C=N/C(=N/C)C(O)=S.F	2.74 ± 0.03	1.10 ± 0.03
C/N=C(/N=C(/C)F)C(O)=S	2.89 ± 0.03	-0.26 ± 0.03

CSC(C)(S)CN
CC(=S)CN.CS	1.72 ± 0.02	0.88 ± 0.02
C/C(S)=C\N.CS	2.90 ± 0.09	0.79 ± 0.02
CS/C(C)=C/N.S	3.09 ± 0.09	0.67 ± 0.02
CN.CSC(C)=S	3.10 ± 0.02	0.56 ± 0.02
CS[C@@H](C)[C@H](N)S	3.24 ± 0.02	-0.06 ± 0.02

NCC(C=O)/C=C/CCl
C=N.O/C=C/C=C/CCl	1.92 ± 0.03	1.15 ± 0.03
C=N.O=C/C=C/CCCl	2.07 ± 0.03	0.86 ± 0.03
C=N.O=C/C=C\CCCl	2.19 ± 0.03	0.96 ± 0.03
C=C/C=C(\C=O)CN.Cl	2.51 ± 0.03	0.53 ± 0.03
NCC(=C\O)/C=C/CCl	3.09 ± 0.03	-0.08 ± 0.03
C#CCCl.NC/C=C/O	3.22 ± 0.03	2.12 ± 0.03
C=N.O=CC/C=C/CCl	4.13 ± 0.03	1.03 ± 0.03
O=C[C@@H]1CN[C@H](CCl)C1	4.25 ± 0.03	-0.56 ± 0.03

FCC1=C(F)CC1Cl
C=C(F)/C(=C/Cl)CF	1.41 ± 0.02	-0.25 ± 0.02
FCC1=CCC1(F)Cl	2.25 ± 0.03	0.03 ± 0.02
Cl.FCC1=C(F)C=C1	2.88 ± 0.03	2.61 ± 0.02
C=C1C(F)=CC1Cl.F	3.21 ± 0.03	0.58 ± 0.02
F[C]/C(=C\CCl)CF	3.67 ± 0.03	2.15 ± 0.02

C=C1S[C@@](N)(Cl)N(C)[C@H]1CN
C=C(S)C(CN)N(C)C(=N)Cl	1.07 ± 0.03	0.15 ± 0.03